Calculated relative energies of isomers, kcal/mol (electronic energies, gas phase; best shapes found; machine-learned potential, ±0.6 kcal/mol)

C#CC[C@@]1(C)C(=O)C[C@@H]1C  0.0
C#C/C=C(/C)C(C)CC=O  0.6
C#CC[C@@]1(C)[C@H](C=O)[C@@H]1C  8.6
C=C=COC1=C(C)C(C)C1  26.1
C[C@H]1C[C@H]2OC=C=C[C@]12C  42.4

---

CC1=C(C#N)CCN1  0.0
CC1=C(C=N)CC=N1  11.8
CC1=NCCC1=C=N  21.9
C=C1NCCC1=C=N  32.0
CC1=NCCC12C=N2  40.4
C/C=N\C(C)=C=C=N  54.4
C=C=NCCC=C=N  56.0

---

CC1=CCC(Cl)N1C  0.0
CN1C=CCC1(C)Cl  1.0
CC#CCC(Cl)NC  28.1

---

C[SiH2]CC(C#N)C(C)=O  0.0
C[SiH2]C/C(C#N)=C(/C)O  2.0
C=C(O)C(=C=N)C[SiH2]C  32.7

---

CN(N)C(Cl)CCOCCO  0.0
CN(N)C(CCl)COCCO  10.1
CN([NH3+])[C-](Cl)CCOCCO  73.1

---

CCC(C)(Br)C(C)(C)N  0.0
CC(C)(N)CC(C)(C)Br  0.8
CC(C)(N)C(C)(C)CBr  2.1